Calculated barriers (electronic energies, gas phase; closed-shell steps only; machine-learned potential)

reaction, barrier (kcal/mol)
ON[C@@H]1C=CCC[C@H]1O>>N=O.OC1C=CCCC1  59 ± 1
ON[C@@H]1C=CCC[C@H]1O>>N=C1C=CCCC1O.O  62 ± 1
C=C1N(C)[C@@H](C)C[C@@]1(C)N>>C=C1C(C)=CC(C)N1C.N  70 ± 1
C=C1N(C)[C@@H](C)C[C@@]1(C)N>>C=CN(C)C(C)CC(C)=N  97 ± 1
C=C1N(C)[C@@H](C)C[C@@]1(C)N>>C=C[C@](C)(N)C[C@H](C)N=C  101 ± 2